Calculated reaction path (gas phase, electronic energies; machine-learned potential, ±0.6 kcal/mol)

C=C/N=C(\C=N)C(=C)N → C=C=N/C(=C\N)C(=C)N ([1,5] hydrogen shift)

Start (Å)
C 2.76 -1.49 1.09
C 1.50 -1.39 0.68
N 1.01 -0.13 0.32
C -0.20 0.03 -0.09
C -1.25 -1.02 -0.22
N -1.49 -1.86 0.71
C -0.62 1.38 -0.54
C 0.24 2.22 -1.13
N -2.00 1.63 -0.40
H 3.18 -2.44 1.37
H 3.38 -0.60 1.16
H 0.85 -2.26 0.62
H -1.80 -0.99 -1.16
H -2.24 -2.49 0.42
H -0.07 3.20 -1.46
H 1.26 1.91 -1.29
H -2.35 1.39 0.51
H -2.25 2.57 -0.65

Saddle point (Å), 33 kcal/mol above the start
C 2.46 -1.62 1.44
C 1.49 -1.27 0.60
N 1.08 -0.13 0.07
C -0.21 0.15 -0.08
C -1.17 -0.87 0.04
N -0.86 -2.02 0.63
C -0.59 1.43 -0.72
C 0.30 2.21 -1.35
N -1.97 1.71 -0.67
H 2.69 -2.66 1.61
H 2.98 -0.88 2.03
H 0.43 -2.09 0.55
H -2.08 -0.77 -0.54
H -1.43 -2.80 0.30
H -0.00 3.15 -1.79
H 1.33 1.90 -1.43
H -2.35 1.60 0.26
H -2.19 2.63 -1.02

Product (Å), 0 kcal/mol from the start
C 2.55 -1.71 1.34
C 1.78 -0.83 0.72
N 1.16 0.03 0.12
C -0.21 0.17 -0.14
C -1.13 -0.76 0.22
N -0.89 -1.88 0.97
C -0.58 1.37 -0.89
C 0.32 2.13 -1.54
N -1.97 1.63 -0.95
H 2.97 -2.53 0.80
H 2.78 -1.58 2.38
H 0.06 -2.18 1.12
H -2.15 -0.61 -0.08
H -1.58 -2.61 0.93
H 0.01 3.03 -2.05
H 1.36 1.85 -1.55
H -2.39 1.65 -0.03
H -2.17 2.49 -1.43

Bond lengths, start to saddle to product (Å; atoms in order): C2–H12 1.08, 1.34, 2.22; N6–H12 2.38, 1.29, 1.01


CC1=C(C)C(C)NN1 → CC1=[NH+][N-][C@H](C)[C@@H]1C (hydrogen shift)

Start (Å)
C 0.87 -0.03 -2.24
C 0.55 0.27 -0.82
C -0.58 0.10 -0.12
C -1.88 -0.47 -0.56
C -0.25 0.41 1.33
C 0.03 -0.86 2.13
N 0.98 1.23 1.22
N 1.60 0.68 0.03
H 1.21 0.87 -2.76
H 1.67 -0.77 -2.30
H 0.00 -0.42 -2.76
H -2.10 -1.40 -0.03
H -2.71 0.22 -0.35
H -1.89 -0.69 -1.62
H -1.01 1.00 1.83
H -0.84 -1.50 2.14
H 0.86 -1.40 1.67
H 0.30 -0.61 3.16
H 0.64 2.15 0.95
H 2.23 1.36 -0.37

Saddle point (Å), 50 kcal/mol above the start
C 0.97 -0.27 -2.09
C 0.66 0.18 -0.71
C -0.58 0.44 -0.07
C -1.91 0.03 -0.63
C -0.23 0.41 1.41
C 0.02 -0.94 2.06
N 1.00 1.25 1.24
N 1.58 0.62 0.16
H 0.72 0.50 -2.81
H 2.04 -0.49 -2.19
H 0.42 -1.17 -2.35
H -2.14 -1.01 -0.37
H -2.70 0.66 -0.24
H -1.93 0.11 -1.72
H -0.93 1.00 2.00
H -0.90 -1.52 2.09
H 0.77 -1.51 1.51
H 0.37 -0.80 3.08
H -0.06 1.76 0.29
H 2.51 0.92 -0.11

Product (Å), 12 kcal/mol from the start
C 1.11 0.02 -2.14
C 0.77 0.23 -0.72
C -0.57 0.55 -0.11
C -1.70 -0.39 -0.50
C -0.18 0.59 1.38
C -0.33 -0.75 2.09
N 1.26 0.96 1.41
N 1.65 0.61 0.20
H 0.79 0.86 -2.77
H 2.19 -0.10 -2.28
H 0.63 -0.88 -2.54
H -1.46 -1.42 -0.24
H -2.62 -0.11 0.00
H -1.88 -0.35 -1.58
H -0.74 1.35 1.92
H -1.36 -1.07 2.13
H 0.26 -1.52 1.58
H 0.05 -0.66 3.11
H -0.83 1.57 -0.44
H 2.65 0.64 0.02

Bond lengths, start to saddle to product (Å; atoms in order): N7–H19 1.02, 1.51, 2.86; C3–H19 2.61, 1.46, 1.10